Isomers, calculated energies in kcal/mol (gas phase, no zero-point energy; best shapes found; from a machine-learned potential)

CC#C[C@@H]1CC[C@@H](c2cccs2)C1=O < CC#C[C@@H]1CCC2=C3SC=C[C@H]3O[C@H]21 < CC1=C=C2CC[C@@H](c3cccs3)[C@@H]2O1
0.0, 29.2 ± 1.0, 36.7 ± 1.0

---

NC(=O)[C@@H]1CC[C@@H](c2ccco2)C1=O < N=C(O)[C@@H]1CC[C@@H](c2ccco2)C1=O < C=CC(C(N)=O)C(=O)Cc1ccco1
0.0, 14.3 ± 1.0, 21.6 ± 1.0

---

C=C(C)/C(C)=C\CCN < C[C@@H]1C[C@@]1(C)/C=C/CN < C[C@@H]1C[C@@]1(C)/C=[C-]/C[NH3+]
0.0, 8.7 ± 0.6, 78.8 ± 0.6

---

Cc1coc(C)c1S < CC1=CO[C@@]2(C)S[C@@H]12 < C=C1OCC(C)=C1S < C=C=C(S)C(C)C=O < C=C=C(S)/C(C)=C\O
0.0, 13.1 ± 0.6, 13.4 ± 0.6, 37.2 ± 0.6, 40.3 ± 0.6

---

CP(C)[C@@H]1CC[C@@H](C(F)F)C1=O < CP(C)C(=C=O)CCCC(F)F < CP(C)C(C=O)C/C=C/C(F)F
0.0, 16.9 ± 0.8, 24.6 ± 0.8

---

Cc1c(N)ooc1=O < CC1C(=N)OOC1=O < CC(=C=N)C(=O)OO
0.0, 5.2 ± 0.6, 26.8 ± 0.6

---

CC/C=C1\CCC(c2ccco2)C1=O < O=C1[C@@H](c2ccco2)CC[C@@H]1C1CC1 < O=CC(C/C=C/C1CC1)c1ccco1 < C1=C[C@H]2O[C@H]3C(=C2O1)CC[C@@H]3C1CC1
0.0, 10.8 ± 0.6, 32.7 ± 0.6, 54.8 ± 0.6

---

C/N=C/CN(C)NCCN < CN/C=C/N(C)NCCN < CN/C=[C-]/N(C)[NH2+]CCN
0.0, 3.1 ± 0.7, 67.8 ± 0.7

---

C=C=N[SiH](N)SC < CS[SiH](N)C=C=N < C#CN[SiH](N)SC < C#C[N-][SiH]([NH3+])SC
0.0, 10.9 ± 0.5, 15.7 ± 0.5, 44.7 ± 0.5

---

C[C@@]1(N)CC=C[C@]1(N)F < C=CCC(N)(F)C(C)=N ≈ CC(=N)CC/C=C(\N)F < C=CCC(C)(N)C(=N)F < C=CCC(N)(F)C(=C)N < C[C@@]1(N)CC[C@H]2N[C@]21F
0.0, 10.9 ± 0.6, 10.9 ± 0.6, 11.8 ± 0.6, 14.8 ± 0.6, 17.0 ± 0.6